Easiest reactions found, calculated (gas phase, no zero-point energy; reactants and products apart; closed-shell steps only; from a machine-learned potential)

S=C(Br)OC1=NCC1
→ C=NC(=C)OC(=S)Br: barrier 36 ± 1 kcal/mol   reaction energy -4 ± 1 kcal/mol
→ O=C1CCN1C(=S)Br: barrier 38 ± 1 kcal/mol   reaction energy -35 ± 1 kcal/mol
→ BrC1=NCC1.O=C=S: barrier 40 ± 1 kcal/mol   reaction energy -26 ± 1 kcal/mol

N#CC(N)=C=S.S=NCCS
→ N#C/C(N)=C(/[S-])[N+](=S)CCS: barrier 0 ± 2 kcal/mol   reaction energy -42 ± 2 kcal/mol
→ N=C(S/N=C/CS)C(N)=C=S: barrier 17 ± 2 kcal/mol   reaction energy -37 ± 2 kcal/mol

CC(C)C(C)(C)C(C)NS
→ C=CNS.CC(C)C(C)C: barrier 108 ± 1 kcal/mol   reaction energy +19 ± 1 kcal/mol

C[C@H]1CC[C@@](C)(Cl)C(=N)O1
→ C[C@H](O)CC[C@@](C)(Cl)C#N: barrier 60 ± 1 kcal/mol   reaction energy +9 ± 1 kcal/mol
→ C=C1CCC(C)OC1=N.Cl: barrier 60 ± 1 kcal/mol   reaction energy +19 ± 1 kcal/mol
→ C=CCCC(C)(Cl)C(=N)O: barrier 63 ± 1 kcal/mol   reaction energy +11 ± 1 kcal/mol
→ C/C=C/CC(C)(Cl)C(N)=O: barrier 64 ± 1 kcal/mol   reaction energy -3 ± 1 kcal/mol
→ C/C=C\CC(C)(Cl)C(N)=O: barrier 70 ± 1 kcal/mol   reaction energy -4 ± 1 kcal/mol
→ C/C=C/CC(C)(Cl)C(=N)O: barrier 82 ± 1 kcal/mol   reaction energy +9 ± 1 kcal/mol

BrCC1C=CS1.C=C1OCS1
→ BrCC1=C[C@H](C[C@H]2OCS2)S1: barrier 41 ± 2 kcal/mol   reaction energy -23 ± 1 kcal/mol
→ C[C@]1([C@@H]2C=C(CBr)S2)OCS1: barrier 46 ± 1 kcal/mol   reaction energy -27 ± 1 kcal/mol

CN1[C@H](P)[C@]1(C)O
→ CNC(C)(O)C=P: barrier 41 ± 1 kcal/mol   reaction energy -10 ± 1 kcal/mol
→ C=C1C(P)N1C.O: barrier 77 ± 1 kcal/mol   reaction energy +26 ± 1 kcal/mol

C/C(S)=N\C(C)(C)C=O
→ CC(=S)NC(C)(C)C=O: barrier 25 ± 1 kcal/mol   reaction energy -14 ± 1 kcal/mol
→ C=C(S)N1C(O)C1(C)C: barrier 45 ± 1 kcal/mol   reaction energy +21 ± 1 kcal/mol
→ C=C(S)N=C(C)C.C=O: barrier 66 ± 1 kcal/mol   reaction energy +29 ± 1 kcal/mol
→ CC(C)=NC(C)(S)C=O: barrier 72 ± 1 kcal/mol   reaction energy +3 ± 1 kcal/mol
→ CC1(C)N=C(S)CC1O: barrier 74 ± 1 kcal/mol   reaction energy -14 ± 1 kcal/mol

OCC[C@@H]1C=C[C@H](F)C=C1
→ OCCC1=C[C@H]2[C@@H](F)[C@H]2C1: barrier 54 ± 1 kcal/mol   reaction energy +12 ± 1 kcal/mol
→ F[C@H]1C=C[C@H]2CCO[C@H]2C1: barrier 57 ± 1 kcal/mol   reaction energy -10 ± 1 kcal/mol
→ OCC[C@H]1[C@H]2C=C(F)C[C@H]21: barrier 70 ± 1 kcal/mol   reaction energy +11 ± 1 kcal/mol
→ C=C[C@@H]1C=C[C@H](F)C=C1.O: barrier 71 ± 1 kcal/mol   reaction energy +12 ± 1 kcal/mol